Substituent effects on [R]C=N with cyclopentadiene ([4+2] cycloaddition), calculated (electronic energies, gas phase; relative to separate molecules; lowest routes found; machine-learned potential, ±0.6 kcal/mol)

R = silyl: C1=CCC=C1.N=C[SiH3] → [SiH3][C@@H]1N[C@@H]2C=C[C@H]1C2

barrier, reaction energy (kcal/mol)
- fluoromethyl  20.4  -17.5
- H  21.4  -19.4
- silyl  13.1  -18.9
- propargyl  21.8  -16.5
- carbamoyl  18.1  -18.4
- hydroxymethyl  20.9  -14.8
- ethyl  19.8  -16.1